Loss of water, calculated (gas phase, no zero-point energy; relative to separate molecules; products apart, ions in contact; closed-shell steps only; machine-learned potential)

(barrier, reaction energy; kcal/mol)
CC(C)[C@@H](CO)[C@H](C)Cl>>C=C(C(C)C)C(C)Cl.O  70 ± 1  10 ± 1
C=C1C(N)=NNC1O>>C=C1C=NN=C1N.O  55 ± 1  10 ± 1
[O-]OCCO>>O.O=CC[O-]  39 ± 1  -61 ± 1
CN(O)C(=C=N)CF>>C/N=C(/C#N)CF.O  41 ± 1  -45 ± 1
COC(C)=C=CCO>>C=C=C=C(C)OC.O  76 ± 1  16 ± 1
C=NB1CC1([SiH3])CNOO>>C=NB1CC([SiH3])=CNO1.O  17 ± 2  -102 ± 1
NCN(O)C1CC(=C=O)C1>>NCN=C1CC(=C=O)C1.O  62 ± 1  -21 ± 1
CC(N)=C=CCCO>>C=CC=C=C(C)N.O  69 ± 1  8 ± 1
O=C(O)CCO[O-]>>O.O=C/C=C(\[O-])O  32 ± 1  -95 ± 1
N#CCCO[O-]>>N#C/C=C/[O-].O  33 ± 1  -87 ± 1
CC(C#CC(=O)O)N=O>>CC(=C=C=C=O)N=O.O  70 ± 1  30 ± 1
C=C(Cl)C(O)(CN)CBr>>C=C(Cl)/C(=C\Br)CN.O  78 ± 1  20 ± 1
OCCCC#CBr>>C=CCC#CBr.O  73 ± 1  14 ± 1
CC[SiH2]O.COCCO>>CCCCOC.O.O=[SiH2]  94 ± 1  33 ± 1
CCN[C@@]1(O)CO[C@@H]1O>>CC/N=C1/COC1O.O  65 ± 1  17 ± 1
CCCC(C)(N)NO>>CCCNC(C)=N.O  67 ± 1  -30 ± 1
ONC(Br)SSS>>N=C(Br)SSS.O  65 ± 1  -27 ± 1
COCC(=O)CCCO>>C=CCC(=O)COC.O  76 ± 1  14 ± 1
C=C(O)C(=C)/C(O)=C(\S)Cl>>C=C1C(=O)CC2(Cl)[SH+][C-]12.O  98 ± 1  47 ± 1
N[C@@]1(Cl)C[C@@](O)(CS)C1=S>>NC1(Cl)C=C(CS)C1=S.O  77 ± 1  15 ± 1
NN(O)COO>>N=NCOO.O  40 ± 1  -14 ± 1
CCC(C)(O)NC(C)C>>CC/C(C)=N/C(C)C.O  47 ± 1  9 ± 1
CC(O)C[SiH2]CN>>C/C=C/[SiH2]CN.O  66 ± 1  13 ± 1